Loss of hydrogen sulfide: 12 computed examples (gas phase, electronic energies; products apart; closed-shell steps only; from a machine-learned potential)

(reaction energy, barrier; kcal/mol)
C[C@H](N)[C@]1(S)CNO1>>CC(N)C1=CNO1.S  24 ± 1  56 ± 1
C[C@H](F)O[C@@](C)(F)S>>C=C(F)OC(C)F.S  24 ± 1  60 ± 1
CC(C)(O)CS>>CCC(C)=O.S  9 ± 1  78 ± 1
C/C(N)=C\CCS>>C=C/C=C(\C)N.S  17 ± 1  73 ± 1
C=CO[C@H](C)[C@@H](S)CC>>C=COC(C)/C=C/C.S  20 ± 1  74 ± 1
OC(S)=C=CC1=CCC1>>O=C=C=CC1=CCC1.S  10 ± 1  51 ± 1
N/C=C/C(=O)CCS>>C=CC(=O)/C=C/N.S  22 ± 1  70 ± 1
CC/C(=C\N)CCS>>C=C/C(=C/N)CC.S  16 ± 1  76 ± 1
CC/C(S)=C/CCS>>C=C/C=C(\S)CC.S  17 ± 1  75 ± 1
N#COC(S)S>>N#COC=S.S  13 ± 1  48 ± 1
C=CO[C@H](C)[C@@H](S)CC>>C=CO/C(C)=C\CC.S  19 ± 1  72 ± 1
C/C(=C(/O)CS)C(C)S>>C=C(O)/C(C)=C(/C)S.S  20 ± 1  67 ± 2